Easiest reactions found, calculated (gas phase, no zero-point energy; reactants and products apart; machine-learned potential)

reaction, reaction energy, barrier (eV)
CN1OC=CC2(CN2C)S1>>C/N=[S+]/C1(/C=C\[O-])CN1C  0.32 ± 0.03  0.74 ± 0.03
CN1OC=CC2(CN2C)S1>>C/N=S1\OC=CC12CN2C  -0.27 ± 0.03  1.08 ± 0.03
CN1OC=CC2(CN2C)S1>>C=NCC1=CCON(C)S1  -0.47 ± 0.03  2.39 ± 0.04
CN1OC=CC2(CN2C)S1>>CN1CC12C=[C-]O[NH+](C)S2  3.34 ± 0.03  3.75 ± 0.03
CC12CB1C2=O.CP1OCCS1>>C[C@@H]1CB([C@@H]2COP(C)S2)C1=O  -2.10 ± 0.04  0.89 ± 0.04
BCC(C)CO.C#CC(C)N=C>>BC[C@@H](C)CO/C=C/[C@@H](C)N=C  -1.45 ± 0.04  2.23 ± 0.04
C/C=C(/C)C(C)CS>>C/C=C(\C)CC.C=S  1.21 ± 0.02  1.73 ± 0.02
C/C=C(/C)C(C)CS>>CC[C@@]1(C)SC[C@@H]1C  -0.18 ± 0.03  2.22 ± 0.09
C/C=C(/C)C(C)CS>>C[C@@H]1[C@H](C)CS[C@@H]1C  -0.75 ± 0.03  2.65 ± 0.09
C/C=C(/C)C(C)CS>>C[C@@H]1[C@@H](C)CS[C@@H]1C  -0.78 ± 0.03  2.66 ± 0.09
C/C=C(/C)C(C)CS>>C=C(C)/C(C)=C\C.S  0.81 ± 0.02  3.20 ± 0.02
C/C=C(/C)C(C)CS>>CC[C@@]1(C)C[C@H]1CS  0.34 ± 0.02  3.82 ± 0.09
CC/C(S)=C(/S)Cl>>CCC(S)=C=S.Cl  0.86 ± 0.02  2.24 ± 0.02
CC/C(S)=C(/S)Cl>>CCC(=S)C(S)Cl  0.01 ± 0.02  2.43 ± 0.02
CC/C(S)=C(/S)Cl>>C/C=C(\S)C(=S)Cl.[H][H]  1.19 ± 0.02  3.07 ± 0.02
C=C/N=C\C>>CC1CC=N1  0.18 ± 0.02  1.87 ± 0.02
C=C/N=C\C>>C1=NCCC1  -0.77 ± 0.02  3.13 ± 0.02